Calculated reactions, lowest barriers found (electronic energies, gas phase; products apart; closed-shell steps only; ±0.7 kcal/mol)

reaction, barrier, reaction energy (kcal/mol)
C[C@@H]1CN[C@@H](O)[C@H]1CF>>C[C@H](CN)[C@@H](C=O)CF  35.9  8.7
C[C@@H]1CN[C@@H](O)[C@H]1CF>>C[C@@H]1CN=C[C@H]1CF.O  50.8  9.7
C[C@@H]1CN[C@@H](O)[C@H]1CF>>CC(CCF)CNC=O  89.7  -9.2
C[C@@H]1CN[C@@H](O)[C@H]1CF>>C=N[C@@H](O)[C@H](CC)CF  110.9  15.0
CCC1=CC(=O)N(O)CC1>>CCC1=CC[NH+](O)C([O-])=C1  55.5  28.0
CCC1=CC(=O)N(O)CC1>>CCC1=CC(=O)[NH+]([O-])CC1  60.1  37.4
CCC1=CC(=O)N(O)CC1>>C=C(/C=C(/O)[N+](=C)[O-])CC  68.5  47.2
CCC1=CC(=O)N(O)CC1>>CC/C(=C/C=O)C/C=N/O  85.0  25.5
CCC1=CC(=O)N(O)CC1>>CC[C@@H]1CCN2O[C@@H]1C2=O  92.8  27.6